Computed reactions, easiest found (gas phase, no zero-point energy; reactants and products apart; closed-shell steps only)

C=C/C=C1\CS1.S=C1N2CC12S

| product | barrier (kJ/mol) | reaction energy (kJ/mol) | kind |
|---|---|---|---|
| S[C@]12CN1[C@]21SCC=C[C@]12CS2 | 71 ± 4 | -148 ± 4 | [4+2] cycloaddition |

CC1CC(=S)P1.Fc1noson1Cl

| product | barrier (kJ/mol) | reaction energy (kJ/mol) | kind |
|---|---|---|---|
| CC1CC(SSON/C(F)=[N+](\[O-])Cl)=P1 | 51 ± 5 | -89 ± 4 |  |

FC1=NCC1.O/N=C1/CNN1

| product | barrier (kJ/mol) | reaction energy (kJ/mol) | kind |
|---|---|---|---|
| ON(C1=NNC1)C1(F)CCN1 | 117 ± 3 | -64 ± 3 | addition |
| O=N[C@]1([C@]2(F)CCN2)CNN1 | 135 ± 3 | -8 ± 3 | addition |
| O/N=C1/CN(C2(F)CCN2)N1 | 163 ± 3 | -102 ± 3 | addition |
| CC/N=C(/F)O/N=C1/CNN1 | 353 ± 4 | -99 ± 3 |  |

C=C(CC)N=C=N

| product | barrier (kJ/mol) | reaction energy (kJ/mol) | kind |
|---|---|---|---|
| CC/C(C)=N/C#N | 203 ± 2 | -48 ± 2 | [1,5] hydrogen shift |
| C=C=CC.N#CN | 275 ± 2 | 124 ± 2 |  |
| CC1C/C1=N/C=N | 285 ± 9 | 108 ± 2 |  |
| C=C(CC)N1C=N1 | 309 ± 9 | 243 ± 2 |  |
| C=C1CCC(N)=N1 | 310 ± 2 | -85 ± 2 |  |
| CC1(N=C=N)CC1 | 343 ± 9 | 36 ± 2 |  |
| C=C=CC.N=C=N | 366 ± 2 | 139 ± 2 |  |

O=C1C[C@]12O[C@H](Br)NS2

| product | barrier (kJ/mol) | reaction energy (kJ/mol) | kind |
|---|---|---|---|
| Br.O=C1CC12OC=NS2 | 95 ± 3 | 20 ± 3 | loss of hydrogen bromide |
| O=C1C/C1=[O+]/C(Br)N[S-] | 195 ± 9 | 192 ± 9 | ring opening |
| O=C1C=C1SNC(O)Br | 264 ± 3 | -14 ± 3 |  |

CC(C)(F)[BH2-]CC(=[OH+])C1C=C1

| product | barrier (kJ/mol) | reaction energy (kJ/mol) | kind |
|---|---|---|---|
| CC(C)(F)BCC(O)C1C=C1 | 26 ± 3 | -50 ± 3 | [1,3] hydrogen shift |
| CC(C)(F)BC(C)(O)C1C=C1 | 64 ± 3 | -42 ± 3 |  |

CC(=O)C1=CCC=C1

| product | barrier (kJ/mol) | reaction energy (kJ/mol) | kind |
|---|---|---|---|
| CC(=O)C1=CC=CC1 | 113 ± 1 | -7 ± 1 | [1,5] hydrogen shift |

CC(OS(C)(=O)=O)C(F)F.CO

| product | barrier (kJ/mol) | reaction energy (kJ/mol) | kind |
|---|---|---|---|
| COS(C)(=O)(O)OC(C)C(F)F | 179 ± 4 | 151 ± 4 | addition |

N/C=[N+](\[SiH2-])CBr

| product | barrier (kJ/mol) | reaction energy (kJ/mol) | kind |
|---|---|---|---|
| N=C[N+](=[SiH-])CBr.[H][H] | 85 ± 2 | 61 ± 2 | loss of hydrogen |
| NC[N+](=[SiH2])[CH-]Br | 312 ± 9 | 68 ± 2 | [1,3] hydrogen shift |

C=CCC1C/C(=C/O)CCN1

| product | barrier (kJ/mol) | reaction energy (kJ/mol) | kind |
|---|---|---|---|
| C=CC[C@H]1C[C@]2(CO)CCN12 | 437 ± 3 | 132 ± 3 |  |

C=NC(=N)CC.NCNCCO

| product | barrier (kJ/mol) | reaction energy (kJ/mol) | kind |
|---|---|---|---|
| CC/C(N)=N/CC(O)CNCN | 186 ± 4 | -129 ± 4 | addition |
| C=NC(N)(CC)NCNCCO | 204 ± 4 | -41 ± 4 | addition |

CS(=O)(=O)OCC[N+](=O)[O-]

| product | barrier (kJ/mol) | reaction energy (kJ/mol) | kind |
|---|---|---|---|
| C=COS(C)(=O)=O.O=NO | 230 ± 3 | 80 ± 3 |  |
| CS(=O)(=O)OC/C=[N+](\[O-])O | 287 ± 3 | 52 ± 3 | [1,3] hydrogen shift |
| CS(=O)(=O)OC/C=[N+](/[O-])O | 288 ± 3 | 63 ± 3 | [1,3] hydrogen shift |
| C=O.C=[N+]([O-])OS(C)(=O)=O | 349 ± 3 | 172 ± 3 | loss of formaldehyde |